Calculated reactions, lowest barriers found (electronic energies, gas phase; reactants and products apart; closed-shell steps only; from a machine-learned potential)

{
  "reactant": "CC[C@H](N)[C@](O)(CN)NC",
  "reactions_kj_mol": [
    {
      "product": "CCC(N)C(=O)CN.CN",
      "barrier": 174,
      "reaction_energy": 61,
      "error": 3,
      "type": "loss of methylamine"
    },
    {
      "product": "CCC(N)C(=O)NC.CN",
      "barrier": 327,
      "reaction_energy": -2,
      "error": 3,
      "type": "loss of methylamine"
    },
    {
      "product": "C/N=C(/O)CN.CCCN",
      "barrier": 427,
      "reaction_energy": 72,
      "error": 3
    }
  ]
}

{
  "reactant": "NC/N=C1\\CC1F",
  "reactions_kj_mol": [
    {
      "product": "CC(=C/F)/N=C/N",
      "barrier": 171,
      "reaction_energy": -159,
      "error": 2
    },
    {
      "product": "[NH3+]C[N-]C1=CC1F",
      "barrier": 173,
      "reaction_energy": 154,
      "error": 2,
      "type": "[1,5] hydrogen shift"
    },
    {
      "product": "N#CC(F)CCN",
      "barrier": 187,
      "reaction_energy": -185,
      "error": 2
    },
    {
      "product": "C=C(F)/C=N\\CN",
      "barrier": 280,
      "reaction_energy": -99,
      "error": 2
    }
  ]
}

{
  "reactant": "C=CC1C=C(N)CO1",
  "reactions_kj_mol": [
    {
      "product": "C[C@H]1[C@H]2OC=C(N)[C@@H]12",
      "barrier": 206,
      "reaction_energy": 32,
      "error": 2
    },
    {
      "product": "C[C@H]1[C@H]2OCC(=N)[C@@H]12",
      "barrier": 240,
      "reaction_energy": 23,
      "error": 2
    },
    {
      "product": "C=C.Nc1ccoc1",
      "barrier": 251,
      "reaction_energy": 41,
      "error": 2,
      "type": "loss of ethylene"
    },
    {
      "product": "C=CC(=O)CC(=C)N",
      "barrier": 282,
      "reaction_energy": -38,
      "error": 9
    },
    {
      "product": "C=C=C/C=C(/N)CO",
      "barrier": 323,
      "reaction_energy": 73,
      "error": 2
    },
    {
      "product": "C[C@H]1[C@@H]2OCC(=N)[C@H]12",
      "barrier": 324,
      "reaction_energy": 17,
      "error": 2
    },
    {
      "product": "C=C[C@H]1O[C@@H]1C(=C)N",
      "barrier": 325,
      "reaction_energy": 73,
      "error": 9,
      "type": "[1,3] shift of a group"
    },
    {
      "product": "C#C.NC1C=COC1",
      "barrier": 338,
      "reaction_energy": 173,
      "error": 2,
      "type": "loss of acetylene"
    },
    {
      "product": "C=C[C]OCC(=C)N",
      "barrier": 372,
      "reaction_energy": 254,
      "error": 2
    }
  ]
}

{
  "reactant": "C#C[C@H](O)[C@H](F)[C@@H](C)N",
  "reactions_kj_mol": [
    {
      "product": "C#C/C(O)=C/C(C)N.F",
      "barrier": 280,
      "reaction_energy": 17,
      "error": 3,
      "type": "loss of hydrogen fluoride"
    },
    {
      "product": "C[C@@H](N)[C@@H](F)C=C=CO",
      "barrier": 299,
      "reaction_energy": -6,
      "error": 3,
      "type": "[1,3] shift of a group"
    },
    {
      "product": "C#C/C=C(\\F)C(C)N.O",
      "barrier": 321,
      "reaction_energy": 34,
      "error": 3,
      "type": "loss of water"
    },
    {
      "product": "C#C[C@H](O)[C@H](F)C=C.N",
      "barrier": 322,
      "reaction_energy": 79,
      "error": 3,
      "type": "loss of ammonia"
    },
    {
      "product": "C=C1N[C@H](C)[C@@H](F)[C@H]1O",
      "barrier": 329,
      "reaction_energy": -132,
      "error": 3
    },
    {
      "product": "C#C.C[C@@H](N)[C@@H](F)C=O",
      "barrier": 330,
      "reaction_energy": 83,
      "error": 3,
      "type": "loss of acetylene"
    }
  ]
}

{
  "reactant": "C=C=C(OCC)C(C)O",
  "reactions_kj_mol": [
    {
      "product": "C=C.C=CC(=O)C(C)O",
      "barrier": 204,
      "reaction_energy": -32,
      "error": 2,
      "type": "loss of ethylene"
    },
    {
      "product": "CC#CC(C)O.CC=O",
      "barrier": 206,
      "reaction_energy": 23,
      "error": 2,
      "type": "loss of acetaldehyde"
    },
    {
      "product": "C=CO.CC#COCC",
      "barrier": 281,
      "reaction_energy": 133,
      "error": 2
    },
    {
      "product": "CCOC1=C(C)OC1C",
      "barrier": 324,
      "reaction_energy": -1,
      "error": 2
    }
  ]
}

{
  "reactant": "BrC1N=NS1.CCC1BN1",
  "reactions_kj_mol": [
    {
      "product": "CCC1N[BH-]1[N+]1=NSC1Br",
      "barrier": -5,
      "reaction_energy": -83,
      "error": 3,
      "type": "addition"
    }
  ]
}

{
  "reactant": "C=C1[C@H](C)SC=C(C)[C@]1(C)F",
  "reactions_kj_mol": [
    {
      "product": "C=C1C(=C)C(C)SC=C1C.F",
      "barrier": 226,
      "reaction_energy": 39,
      "error": 3,
      "type": "loss of hydrogen fluoride"
    },
    {
      "product": "C=CC(=C)C(C)(F)/C(C)=C\\S",
      "barrier": 306,
      "reaction_energy": 99,
      "error": 3
    },
    {
      "product": "C=C(F)C(=C)C(C)S/C=C/C",
      "barrier": 385,
      "reaction_energy": 98,
      "error": 9
    }
  ]
}

{
  "reactant": "C/C=N/C(C)(O)CC",
  "reactions_kj_mol": [
    {
      "product": "CC=N.CCC(C)=O",
      "barrier": 186,
      "reaction_energy": 47,
      "error": 2
    },
    {
      "product": "C=C.CC/N=C(/C)O",
      "barrier": 245,
      "reaction_energy": 92,
      "error": 2,
      "type": "loss of ethylene"
    },
    {
      "product": "C/C=N/C(C)=C/C.O",
      "barrier": 259,
      "reaction_energy": 68,
      "error": 2,
      "type": "loss of water"
    },
    {
      "product": "C=C(O)CC.CC=N",
      "barrier": 291,
      "reaction_energy": 95,
      "error": 2
    },
    {
      "product": "C.C/C=N/C(=O)CC",
      "barrier": 351,
      "reaction_energy": 24,
      "error": 2,
      "type": "loss of methane"
    },
    {
      "product": "C/C=N/C(C)=O.CC",
      "barrier": 359,
      "reaction_energy": 30,
      "error": 2,
      "type": "loss of ethane"
    },
    {
      "product": "C[C@H]1CC[C@](C)(O)N1",
      "barrier": 386,
      "reaction_energy": -44,
      "error": 2
    }
  ]
}